Calculated relative energies of isomers, kcal/mol (electronic energies, gas phase; best shapes found)

isomer,energy
CC(=O)C#C/C=C\N,0.0
CC(=O)C=C=CC=N,3.4 ± 0.6
CC(O)=C=C=CC=N,19.3 ± 0.6

isomer,energy
C=N/C(CC=O)=C(/C)CN,0.0
CC1=C(CC=O)N(C)NC1,5.6 ± 0.7
CC1=C(/C=C/O)N(C)NC1,10.1 ± 0.7
CC1C[N-][N+](C)=C1CC=O,16.5 ± 0.7

isomer,energy
CCCC1=C(C(C)=O)C1,0.0
CO[C@@H]1C2=C(C2)C[C@H]1C,37.0 ± 0.4
CCCC1=C([C]OC)C1,64.4 ± 0.4

isomer,energy
C=C/C(Cl)=N/C,0.0
C=NC(=C)CCl,7.7 ± 0.4
C/N=C1/CC1Cl,29.0 ± 0.4
CNC1=CC1Cl,34.6 ± 0.4

isomer,energy
C/C=C/C(N)(C=O)C(C)(C)[SiH3],0.0
C/C=C/C1(C[O-])[NH2+][SiH2]C1(C)C,42.1 ± 0.8
C/C=C/C([NH3+])([C-]=O)C(C)(C)[SiH3],58.0 ± 0.8

isomer,energy
CCC(C)=[SH+],0.0
CC1(C)C[SH+]1,0.7 ± 0.3
CC1C[SH+]C1,5.8 ± 0.3